Isomers by computed energy, kcal/mol (gas phase, no zero-point energy; best shapes found; ±0.7 kcal/mol)

O=C(SCO)C1=CONC1 < O=C1SCO[C@H]2ONC[C@H]12 < O=C[C@H]1CNO[C@@H]1OC=S < OC1=C2CNOC2OCS1 < O=C=C1CNOC1OCS
0.0, 2.1, 9.0, 11.1, 20.0